Isomers by computed energy, eV (gas phase, electronic energies; best shapes found; machine-learned potential, ±0.02 eV)

| isomer | energy |
|---|---|
| CC/C=C(O)/C=C/Cl | 0.00 |
| CC/C=C(O)/C=C\Cl | 0.15 |
| O/C(=C/CCl)C1CC1 | 0.41 |
| CCC1O/C1=C/CCl | 0.98 |

| isomer | energy |
|---|---|
| P=C1CCCC1 | 0.00 |
| C=CCC(=C)P | 0.81 |
| C=CCCC=P | 0.81 |
| P[C@]12CC[C@H]1C2 | 1.20 |

| isomer | energy |
|---|---|
| C=C(B(C)N)C(C)=P | 0.00 |
| C=CB(C)NC(C)=P | 0.32 |
| CB1N[C@]2(C)P[C@]12C | 0.64 |
| C=C1B(C)NC1(C)P | 0.68 |
| C=C1B(C)N[PH2]=C1C | 0.80 |

| isomer | energy |
|---|---|
| CSC1CCC=C1S | 0.00 |
| CSCC(=S)C1CC1 | 0.84 |
| CS/C=C(/S)C1CC1 | 1.16 |